Computed reactions and their energies (gas phase, electronic energies; reactants and products apart; closed-shell steps only; from a machine-learned potential)

Reactant: C=C1BC=NO1.CPC(C)CCl
Product: C[C@@H](CCl)P(C)C[C@H]1BC=NO1
Reaction energy: -20.9 ± 0.8 kcal/mol

Reactant: C=C1BC=NO1.CPC(C)CCl
Product: C=C1BCN(P(C)C(C)CCl)O1
Reaction energy: -12.4 ± 0.9 kcal/mol

* * *

Reactant: C=C(OC)C(=N)C(C)=O
Product: C=C([O-])C(=[NH2+])C(=C)OC
Reaction energy: +24.3 ± 0.6 kcal/mol

Reactant: C=C(OC)C(=N)C(C)=O
Product: COC1(C)N=C1C(C)=O
Reaction energy: +23.5 ± 0.6 kcal/mol

Reactant: C=C(OC)C(=N)C(C)=O
Product: C=C(OC)C1=NC1(C)O
Reaction energy: +29.1 ± 0.6 kcal/mol

* * *

Reactant: C=C(/N=C\S)NCC
Product: CCN/C(C)=N/C=S
Reaction energy: -12.9 ± 0.6 kcal/mol

* * *

Reactant: O/C=C\c1ccccc1
Product: O=C/C=C1/C=CC=CC1
Reaction energy: +20.6 ± 0.4 kcal/mol

Reactant: O/C=C\c1ccccc1
Product: O=CCc1ccccc1
Reaction energy: -4.8 ± 0.4 kcal/mol

* * *

Reactant: CP(C)/C=C/O
Product: CP(C)CC=O
Reaction energy: -6.4 ± 0.4 kcal/mol

* * *

Reactant: COC/C=C\O
Product: C=CC=O.CO
Reaction energy: +9.2 ± 0.3 kcal/mol

Reactant: COC/C=C\O
Product: C=CCO.C=O
Reaction energy: +16.9 ± 0.3 kcal/mol

Reactant: COC/C=C\O
Product: CO/C=C\C=O.[H][H]
Reaction energy: +24.9 ± 0.2 kcal/mol

Reactant: COC/C=C\O
Product: CO/C=C\CO
Reaction energy: +4.7 ± 0.2 kcal/mol

* * *

Reactant: CS/C=C\O
Product: C.O=CC=S
Reaction energy: +16.4 ± 0.3 kcal/mol

* * *

Reactant: C=C(C)/C=C/O
Product: CC1=CC(O)C1
Reaction energy: +11.5 ± 0.2 kcal/mol

Reactant: C=C(C)/C=C/O
Product: C=C(C)CC=O
Reaction energy: -3.8 ± 0.2 kcal/mol

Reactant: C=C(C)/C=C/O
Product: CC(C)=CC=O
Reaction energy: -8.3 ± 0.3 kcal/mol

Reactant: C=C(C)/C=C/O
Product: C#CC(=C)C.O
Reaction energy: +29.4 ± 0.2 kcal/mol

* * *

Reactant: C[Si](C)(C)/C=C/O
Product: C[Si](C)(C)CC=O
Reaction energy: -7.8 ± 0.5 kcal/mol

Reactant: C[Si](C)(C)/C=C/O
Product: C#C[Si](C)(C)C.O
Reaction energy: +22.3 ± 0.5 kcal/mol

Reactant: C[Si](C)(C)/C=C/O
Product: C.C[Si](C)=CC=O
Reaction energy: +35.7 ± 0.5 kcal/mol

Reactant: C[Si](C)(C)/C=C/O
Product: C[Si]1(C)CC(O)C1
Reaction energy: +8.2 ± 0.5 kcal/mol

Reactant: C[Si](C)(C)/C=C/O
Product: C=CO.C=[Si](C)C
Reaction energy: +56.4 ± 0.5 kcal/mol

Reactant: C[Si](C)(C)/C=C/O
Product: C[Si](C)(C)C=C=O.[H][H]
Reaction energy: +20.0 ± 0.5 kcal/mol

Reactant: C[Si](C)(C)/C=C/O
Product: C.C[Si]1(C)C=C1O
Reaction energy: +44.5 ± 0.5 kcal/mol

* * *

Reactant: CS(=O)(=O)/C=C\O
Product: CS(=O)(=O)CC=O
Reaction energy: -0.6 ± 0.5 kcal/mol

Reactant: CS(=O)(=O)/C=C\O
Product: C=S(=O)(O)/C=C\O
Reaction energy: +47.7 ± 0.5 kcal/mol

Reactant: CS(=O)(=O)/C=C\O
Product: CS(=O)(O)=C=CO
Reaction energy: +58.7 ± 0.5 kcal/mol

Reactant: CS(=O)(=O)/C=C\O
Product: CO/C=C\S(=O)O
Reaction energy: +25.0 ± 0.5 kcal/mol

* * *

Reactant: O/C=C/[SiH3]
Product: O=CC[SiH3]
Reaction energy: -6.2 ± 0.3 kcal/mol

* * *

Reactant: O/C=C/F
Product: O=CCF
Reaction energy: -10.3 ± 0.3 kcal/mol

Reactant: O/C=C/F
Product: C#CO.F
Reaction energy: +29.3 ± 0.3 kcal/mol

Reactant: O/C=C/F
Product: O=C=CF.[H][H]
Reaction energy: +37.9 ± 0.3 kcal/mol